Lowest calculated barriers found (gas phase, electronic energies; products apart; closed-shell steps only; machine-learned potential)

reaction, barrier, reaction energy (eV)
C=C(Cl)/C(=C/O)OC >> COC1=C(Cl)CC1O  1.66 ± 0.03  0.34 ± 0.02
C=C(Cl)/C(=C/O)OC >> C=[O+][C-](CO)C(=C)Cl  2.88 ± 0.03  2.07 ± 0.02
C=C(Cl)/C(=C/O)OC >> CO.O=CC1=C(Cl)C1  2.96 ± 0.02  2.06 ± 0.02
C=C(Cl)/C(=C/O)OC >> C=C(Cl)C(C=O)OC  3.12 ± 0.02  0.00 ± 0.02
C=C(Cl)/C(=C/O)OC >> CO/C(C=O)=C(/C)Cl  3.46 ± 0.09  -0.22 ± 0.02
C=C=C=C1N[SiH2]C(C)N1C >> C=C=C/C(=N\C)N[SiH2]C=C  2.27 ± 0.03  -0.22 ± 0.03
C=C=C=C1N[SiH2]C(C)N1C >> C=C=C=C1[N-][SiH2]C(C)[NH+]1C  2.88 ± 0.03  1.34 ± 0.03
C=C=C=C1N[SiH2]C(C)N1C >> C=C=CC1=[N+](C)C(C)[SiH-]N1  2.95 ± 0.03  0.42 ± 0.03
C[C@@H]1N[C@](N=O)(N=S)O1 >> CC(=O)N/C(N=S)=N\O  2.29 ± 0.10  -2.21 ± 0.09
C[C@@H]1N[C@](N=O)(N=S)O1 >> CC=O.N=C(N=O)N=S  2.41 ± 0.09  0.53 ± 0.09
CCOCC(=O)O >> C=C.O=C(O)CO  3.04 ± 0.01  0.68 ± 0.01
CCOCC(=O)O >> CCOC=C(O)O  3.24 ± 0.01  1.03 ± 0.01
CCOCC(=O)O >> CCOC.O=C=O  3.43 ± 0.01  -0.26 ± 0.01
CCOCC(=O)O >> O.O=C1CCOC1  3.53 ± 0.01  0.65 ± 0.01
CCOCC(=O)O >> OC1(O)CCOC1  3.58 ± 0.01  0.35 ± 0.01
CCOCC(=O)O >> CC1OCC1=O.O  3.88 ± 0.01  1.34 ± 0.01